Isomers by computed energy, kcal/mol (electronic energies, gas phase; best shapes found; machine-learned potential)

isomer,energy
C=C(O)N(C)COC,0.0
CCN(OC)C(C)=O,4.8 ± 0.6
C=C(O)N(CC)OC,27.7 ± 0.6

isomer,energy
C=C/C(=C/N)N=O,0.0
NC1C=C/C1=N/O,7.9 ± 0.5
N=CCC=C=NO,13.1 ± 0.5
N[C@H]1C[C@H]1C#[N+][O-],14.1 ± 0.5
NC1CC=C1N=O,21.3 ± 0.5

isomer,energy
CC#CN1C(=O)C2CN1S2,0.0
C=NS[C]C(=O)N=C=CC,4.3 ± 0.7
CC#CN1C([O-])=C=[S+]N1C,21.7 ± 0.7
CC#C/[N+](=N/C)C([O-])=C=S,35.0 ± 2.1
CC#CN1C([O-])=C1/[S+]=N/C,39.3 ± 0.7

isomer,energy
CC(F)/C(Cl)=C\N=N,0.0
CC(F)/C(Cl)=C/N=N,0.5 ± 0.6
C[C@H](F)[C@]1(Cl)C=NN1,8.0 ± 0.6

isomer,energy
C/C=C(/N)C(=O)CBr,0.0
NC1(C(=O)CBr)CC1,7.4 ± 0.6
NC1(/C(O)=C/Br)CC1,16.2 ± 0.6
[NH3+]C1(C(=O)CBr)[CH-]C1,68.2 ± 0.6

isomer,energy
N/C=C\C(=O)CCC(=O)O,0.0
N/C=C\C(O)=C\CC(=O)O,14.7 ± 0.7
C/C=C(/C=C\N)OC(=O)O,19.4 ± 0.7
N=C/C=C1\CCC(O)(O)O1,24.6 ± 0.7
N/C=C\C1=CCC(O)(O)O1,24.7 ± 0.7

isomer,energy
CO/C(Cl)=C(/[O-])[NH+]=N,0.0
CO/C(Cl)=C1\NNO1,39.8 ± 2.1
COC1(Cl)[C-]2N[NH+]1O2,120.8 ± 2.1

isomer,energy
NS/N=C(\N)C(=O)O,0.0
N/C([O-])=C(/N)[N+](O)=S,32.1 ± 0.6
NC1C(=O)NSN1O,47.0 ± 0.6
NSN1OC(=O)C1N,55.7 ± 0.6
NC1=C(O)NSN1O,64.8 ± 0.6
NSN(O)C(N)=C=O,80.4 ± 0.6

isomer,energy
C=NN(C#N)CN,0.0
C=NN=C=NCN,10.0 ± 0.5
NC/N=C1/CN=N1,18.8 ± 0.5
C=N[N-]C1=NC[NH2+]1,37.7 ± 0.5

isomer,energy
C=C(O[SiH3])C(C=O)(CC)CC,0.0
CCC(C=O)(CC)C([SiH3])C=O,17.6 ± 0.8
CCC(C=O)(CC)C1([SiH3])CO1,40.1 ± 0.8
CCC(C=O)(CC)C(=[SiH2])CO,47.4 ± 0.8
[CH2-]/[O+]=C(\[SiH3])C(C=O)(CC)CC,80.9 ± 0.8